Lowest calculated barriers found (gas phase, electronic energies; products apart, ions in contact; from a machine-learned potential)

reactant: C#CCCC([O-])(F)F
product: C#CC/C=C(\[O-])F.F
barrier: 56 ± 2 kJ/mol
reaction energy: 19 ± 2 kJ/mol

reactant: C#CCCC([O-])(F)F
product: [CH-]=C(F)CCC(=O)F
barrier: 119 ± 2 kJ/mol
reaction energy: 112 ± 2 kJ/mol

reactant: C#CCCC([O-])(F)F
product: C#CCC([O-])(F)CF
barrier: 241 ± 2 kJ/mol
reaction energy: 92 ± 2 kJ/mol

reactant: C#CCCC([O-])(F)F
product: C#CC[CH-]C(O)(F)F
barrier: 249 ± 2 kJ/mol
reaction energy: 197 ± 2 kJ/mol

reactant: C#CCCC([O-])(F)F
product: O=C(F)CCF.[C-]#C
barrier: 254 ± 2 kJ/mol
reaction energy: 168 ± 2 kJ/mol

* * *

reactant: N=C(CCO)C(=O)CN
product: N=C1CCOC1(O)CN
barrier: 163 ± 3 kJ/mol
reaction energy: -29 ± 3 kJ/mol

reactant: N=C(CCO)C(=O)CN
product: C=CC(=N)C(=O)CN.O
barrier: 273 ± 3 kJ/mol
reaction energy: 51 ± 3 kJ/mol

reactant: N=C(CCO)C(=O)CN
product: N=C(CCO)C1(O)CN1
barrier: 280 ± 9 kJ/mol
reaction energy: 71 ± 3 kJ/mol

reactant: N=C(CCO)C(=O)CN
product: C=O.CC(=N)C(=O)CN
barrier: 393 ± 3 kJ/mol
reaction energy: 75 ± 3 kJ/mol

reactant: N=C(CCO)C(=O)CN
product: CCO.N#CC(=O)CN
barrier: 436 ± 3 kJ/mol
reaction energy: 60 ± 3 kJ/mol

* * *

reactant: CC#CC1CC(=O)N1
product: C=C([O-])/[NH+]=C/C#CC
barrier: 198 ± 2 kJ/mol
reaction energy: 127 ± 2 kJ/mol

reactant: CC#CC1CC(=O)N1
product: C=C([O-])/[NH+]=C\C#CC
barrier: 223 ± 9 kJ/mol
reaction energy: 172 ± 2 kJ/mol

reactant: CC#CC1CC(=O)N1
product: C=C=O.CC#CC=N
barrier: 247 ± 9 kJ/mol
reaction energy: 137 ± 2 kJ/mol

reactant: CC#CC1CC(=O)N1
product: C=C1NC=C=C(C)O1
barrier: 301 ± 2 kJ/mol
reaction energy: 145 ± 2 kJ/mol

reactant: CC#CC1CC(=O)N1
product: C/C=C1\C2CC(=O)N12
barrier: 331 ± 2 kJ/mol
reaction energy: 80 ± 2 kJ/mol

reactant: CC#CC1CC(=O)N1
product: CC#CC(C)N=C=O
barrier: 408 ± 2 kJ/mol
reaction energy: -33 ± 2 kJ/mol

* * *

reactant: CCOC(C)(N)/C(C)=C/Cl
product: C/C(N)=C(\C)CCl.CC=O
barrier: 198 ± 3 kJ/mol
reaction energy: 24 ± 3 kJ/mol

reactant: CCOC(C)(N)/C(C)=C/Cl
product: CC(=N)/C(C)=C/Cl.CCO
barrier: 217 ± 3 kJ/mol
reaction energy: 56 ± 3 kJ/mol

reactant: CCOC(C)(N)/C(C)=C/Cl
product: C/C(=C\Cl)C(C)(N)O.C=C
barrier: 301 ± 3 kJ/mol
reaction energy: 77 ± 3 kJ/mol

reactant: CCOC(C)(N)/C(C)=C/Cl
product: C/C=C\Cl.CCOC(C)=N
barrier: 350 ± 3 kJ/mol
reaction energy: 42 ± 3 kJ/mol

reactant: CCOC(C)(N)/C(C)=C/Cl
product: C.CCOC(=N)/C(C)=C/Cl
barrier: 388 ± 9 kJ/mol
reaction energy: 22 ± 3 kJ/mol

* * *

reactant: CCOC(C)(NC)OC
product: C/N=C(/C)OC.CCO
barrier: 189 ± 3 kJ/mol
reaction energy: 52 ± 3 kJ/mol

reactant: CCOC(C)(NC)OC
product: CCO/C(C)=N/C.CO
barrier: 208 ± 3 kJ/mol
reaction energy: 35 ± 3 kJ/mol

reactant: CCOC(C)(NC)OC
product: CCOC(C)=O.CNC
barrier: 272 ± 3 kJ/mol
reaction energy: -34 ± 3 kJ/mol

reactant: CCOC(C)(NC)OC
product: CCNC.COC(C)=O
barrier: 274 ± 3 kJ/mol
reaction energy: -30 ± 3 kJ/mol

reactant: CCOC(C)(NC)OC
product: C=N.CC.COC(C)=O
barrier: 344 ± 3 kJ/mol
reaction energy: 31 ± 3 kJ/mol

reactant: CCOC(C)(NC)OC
product: C.CCO/C(=N/C)OC
barrier: 346 ± 3 kJ/mol
reaction energy: 23 ± 3 kJ/mol

* * *

reactant: O=C1NCC1CO
product: C=CCO.N=C=O
barrier: 214 ± 2 kJ/mol
reaction energy: 51 ± 2 kJ/mol

reactant: O=C1NCC1CO
product: C=O.OC1=CCN1
barrier: 222 ± 2 kJ/mol
reaction energy: 224 ± 2 kJ/mol

reactant: O=C1NCC1CO
product: NCC1COC1=O
barrier: 226 ± 2 kJ/mol
reaction energy: -1 ± 2 kJ/mol

reactant: O=C1NCC1CO
product: OCC1CN=C1O
barrier: 275 ± 2 kJ/mol
reaction energy: 73 ± 2 kJ/mol

reactant: O=C1NCC1CO
product: C=N.O=C=CCO
barrier: 298 ± 2 kJ/mol
reaction energy: 168 ± 2 kJ/mol

reactant: O=C1NCC1CO
product: NCC(=C=O)CO
barrier: 349 ± 2 kJ/mol
reaction energy: 64 ± 2 kJ/mol

reactant: O=C1NCC1CO
product: C=O.O=C1CCN1
barrier: 408 ± 2 kJ/mol
reaction energy: 89 ± 2 kJ/mol

reactant: O=C1NCC1CO
product: O=CN1CC1CO
barrier: 417 ± 9 kJ/mol
reaction energy: 81 ± 2 kJ/mol

reactant: O=C1NCC1CO
product: O=C=NCCCO
barrier: 428 ± 2 kJ/mol
reaction energy: -25 ± 2 kJ/mol